Lowest calculated barriers found (gas phase, no zero-point energy; products apart; from a machine-learned potential)

# C=CN=C=C1[SiH2]C(=O)S1

| product | barrier (kJ/mol) | reaction energy (kJ/mol) | kind |
|---|---|---|---|
| C=CN=C=C1[SiH2]S1.[C-]#[O+] | 122 ± 3 | 31 ± 3 | loss of carbon monoxide |
| O=C1[SiH2]C/C=N\C#CS1 | 152 ± 3 | 15 ± 3 | [1,5] shift of a group |
| O=C1[SiH2]C#C/N=C\CS1 | 192 ± 9 | 19 ± 3 | [1,5] shift of a group |
| C=CN=C=C(S)[SiH]=C=O | 218 ± 3 | 88 ± 3 |  |
| O=C1[SiH2]C#C/N=C/CS1 | 245 ± 9 | 144 ± 3 | [1,5] shift of a group |
| C=C=NC#C[SiH2]C(=O)S | 276 ± 9 | 90 ± 3 |  |